Calculated reaction energies (electronic energies, gas phase; products in contact; closed-shell steps only; machine-learned potential)

# CC1=NNC1N=O
1. CC1=CNN1N=O; reaction energy 8.0 ± 0.5 kcal/mol
2. C/C(=C/N=O)N=N; reaction energy -5.3 ± 0.5 kcal/mol
3. C/C(=C\N=O)N=N; reaction energy -8.5 ± 0.5 kcal/mol
4. CC1=[N+]=NC1N[O-]; reaction energy 25.2 ± 2.1 kcal/mol
5. CC1N=[NH+]/C1=N/[O-]; reaction energy 11.6 ± 0.6 kcal/mol
6. C=C=NN/C=N/O; reaction energy -6.9 ± 0.5 kcal/mol

# c1ccc([CH+]C2CC2)cc1
1. C=CC[CH+]c1ccccc1; reaction energy 5.9 ± 0.4 kcal/mol
2. C1=CC2(C=C[CH+]1)[C@H]1CC[C@H]12; reaction energy 17.8 ± 0.4 kcal/mol
3. C=C([CH2+])Cc1ccccc1; reaction energy 24.7 ± 0.4 kcal/mol
4. C=C[CH+]Cc1ccccc1; reaction energy 7.7 ± 0.4 kcal/mol
5. C1=C[C@H]2[C@@H]3[CH+][C@]23C=C1.C=C; reaction energy 59.1 ± 0.4 kcal/mol

# C=[N+]1C=C(C)C(N)[BH-]1C
1. CCN1BC(N)C(C)=C1; reaction energy -17.9 ± 0.6 kcal/mol